Isomers by computed energy, kcal/mol (gas phase, no zero-point energy; best shapes found)

COC(=O)CCO  0.0
O=C(CO)CCO  10.0 ± 0.3
O=CC(O)CCO  14.5 ± 0.3
OC/C=C(\O)CO  22.2 ± 0.3
OCCC1(O)CO1  31.9 ± 0.3

CN(C)C1(Br)CS1  0.0
CN(C)CC(=S)Br  3.2 ± 0.5
CN(C)[C@@H]1S[C@@H]1Br  5.7 ± 0.5
CN(C)/C=C(/S)Br  6.1 ± 0.5
CN1CC(S)(Br)C1  9.4 ± 0.5

NC(=O)C1COC(=O)/C1=C\CO  0.0
NC(=O)[C@@H]1COC(=O)[C@H]1[C@@H]1CO1  10.6 ± 0.8
O=C1NC(=O)[C@@H](C[C@@H]2CO2)CO1  10.8 ± 0.8
N=C(O)[C@@H]1COC(=O)[C@H]1[C@@H]1CO1  24.5 ± 0.8
NC(=O)[C@H](CO)C(=C=O)[C@@H]1CO1  40.2 ± 0.8
[NH3+]/C([O-])=C1/COC(=O)[C@H]1[C@@H]1CO1  50.8 ± 0.8

NC(=S)[C@@H]1CC[C@@H]2C[C@@]21F  0.0
N=C(S)[C@@H]1CC[C@@H]2C[C@@]21F  11.5 ± 0.7
N/C(S)=C/CCC1C=C1F  67.0 ± 0.7

C[C@@H]1C(=O)OC[C@@H]1C(=O)O  0.0
C=C(C(=O)O)C(C)C(=O)O  5.0 ± 0.4
C[C@@H]1C(=O)OC(=O)[C@H]1CO  5.4 ± 0.4
C[C@H]1[C@@H]2CO[C@@]1(O)OC2=O  15.7 ± 0.4
C[C@H](C=O)[C@H](C=O)C(=O)O  22.8 ± 0.4
CC(=C=O)C(CO)C(=O)O  31.9 ± 0.4

O=C1OC[C@@H](O)[C@H]1[SiH3]  0.0
O=C=CC(CO)O[SiH3]  8.7 ± 0.6
OC1=C([SiH3])C(O)CO1  16.1 ± 0.6
O=C[C@@H](O)[C@@H]([SiH3])C=O  19.8 ± 0.6
O=C=C([SiH3])C(O)CO  23.0 ± 0.6
O=CCO/C(O)=C/[SiH3]  29.7 ± 0.6